Calculated reactions and barriers (gas phase, electronic energies; products apart; closed-shell steps only)

C/[N:1]=C1\OCC[CH:2]1S>>C[NH:1]C1=[C:2](S)CCO1
broken C2-H3; formed N1-H3
barrier 71.2 ± 0.6 kcal/mol, ΔE = 7.1 ± 0.6 kcal/mol

C/N=[C:1]1\[O:2]CC[CH:3]1S>>CN=[C:1]=[C:3](S)CC[OH:2]
broken C1-O2, C3-H4; formed O2-H4
barrier 81.8 ± 0.6 kcal/mol, ΔE = 28.5 ± 0.6 kcal/mol

C/N=C1\OC[CH2:1][CH:2]1[SH:3]>>C/N=C(\OC[CH3:1])[CH:2]=[S:3]
broken C1-C2, S3-H4; formed C1-H4
barrier 87.4 ± 0.6 kcal/mol, ΔE = 25.1 ± 0.6 kcal/mol

C/[N:1]=[C:2]1\OC[CH2:3][CH:4]1[SH:5]>>C[NH:1][C:2]1([SH:5])OC[CH:3]=[CH:4]1
broken C3-H6, C4-S5; formed N1-H6, C2-S5
barrier 102.1 ± 2.1 kcal/mol, ΔE = 13.2 ± 0.6 kcal/mol

* * *

CN(O)C([CH2:1]C)=[S:2]>>CN(O)/C(=[CH:1]/C)[SH:2]
broken C1-H3; formed S2-H3
barrier 67.2 ± 0.5 kcal/mol, ΔE = 19.5 ± 0.5 kcal/mol

CCC(=S)[N:1]([CH3:2])[OH:3]>>CCC(=S)[N:1]=[CH2:2].[OH2:3]
broken N1-O3, C2-H4; formed O3-H4
barrier 69.1 ± 0.6 kcal/mol, ΔE = -10.3 ± 0.5 kcal/mol

CN([C:2](=S)[CH2:1]C)[OH:3]>>CN([C:2]#[S+])[O-:3].C[CH3:1]
broken C1-C2, O3-H4; formed C1-H4
barrier 77.7 ± 0.5 kcal/mol, ΔE = 55.0 ± 0.5 kcal/mol

* * *

CC(N(C)C)C(C)(C)[NH:1][OH:2]>>CC(N(C)C)C(C)(C)[NH2+:1][O-:2]
broken O2-H3; formed N1-H3
barrier 49.0 ± 0.7 kcal/mol, ΔE = 16.4 ± 0.7 kcal/mol

CC(N(C)C)[C:1](C)([CH3:2])[NH:3]O>>CC(N(C)C)/[C:1](C)=[N:3]/O.[CH4:2]
broken C1-C2, N3-H4; formed C2-H4
barrier 98.3 ± 0.7 kcal/mol, ΔE = 4.4 ± 0.7 kcal/mol